Retro-[2+2] cycloaddition, calculated (electronic energies, gas phase; products apart; closed-shell steps only)

barrier, reaction energy in kcal/mol
CNC[C@@H]1C=N[C@@H]1Cl | C#N.CNC/C=C\Cl | 51.5 ± 2.1 | 0.6 ± 0.6
C=CC[C@@H](F)[C@]1(C)NCO1 | C=CCC(F)C(C)=N.C=O | 37.9 ± 0.7 | 5.0 ± 0.7
CC(C)(N)OC1(Cl)CCC1 | C=C.C=C(Cl)OC(C)(C)N | 69.1 ± 2.1 | 24.3 ± 0.7
C=C(CC)C1(C)OC[SiH2]1 | C=C(CC)C(C)=[SiH2].C=O | 54.6 ± 2.1 | 29.5 ± 0.6
SC1C=NC1 | C#N.C=CS | 69.5 ± 2.0 | -1.3 ± 0.3
NPN1C(=O)OC1=S | NPN=C=S.O=C=O | 18.6 ± 0.6 | -24.1 ± 0.6
CC#CN1C(=O)[C@@H](C)[C@@H]1C | C/C=C/C.CC#CN=C=O | 49.7 ± 0.7 | 17.8 ± 0.7
C[C@@H]1PC[C@@]1(C)O | C/C=C(\C)O.C=P | 62.9 ± 2.1 | 30.5 ± 0.5
OCCCC1=COC1 | C#CCCCO.C=O | 78.4 ± 0.3 | 17.0 ± 0.3
C=CC[C@@H](F)[C@]1(C)NCO1 | C=CCC(F)C(C)=O.C=N | 40.7 ± 0.7 | 0.5 ± 0.7